Easiest reactions found, calculated (gas phase, no zero-point energy; products apart; machine-learned potential, ±0.6 kcal/mol)

O=C1OCC1C(F)F
- C=CC(F)F.O=C=O: barrier 42.0 kcal/mol, ΔE -13.8 kcal/mol  (retro-[2+2] cycloaddition)
- C=O.O=C=CC(F)F: barrier 59.6 kcal/mol, ΔE 35.5 kcal/mol  (retro-[2+2] cycloaddition)
- O=C(F)OC/C=C/F: barrier 68.0 kcal/mol, ΔE 1.1 kcal/mol
- O=C=C(CO)C(F)F: barrier 83.3 kcal/mol, ΔE 17.3 kcal/mol
- OC1=C(C(F)F)CO1: barrier 90.7 kcal/mol, ΔE 30.4 kcal/mol  ([1,3] hydrogen shift)
- O=C1OC[C@H](F)[C@@H]1F: barrier 91.0 kcal/mol, ΔE -0.4 kcal/mol